[1,3] hydrogen shift: 4 computed examples (gas phase, electronic energies; closed-shell steps only; ±0.03 eV)

barrier in eV
CC(=O)Nc1ccc(S)s1 | C/C(O)=N\c1ccc(S)s1 | 1.84
C=NC(O)/C=C/PCl | C=NC(O)C/C=P/Cl | 2.13
COC(=S)COC=C=O | CO/C(S)=C\OC=C=O | 2.73
CC(=O)Nc1ccc(CC#N)s1 | CC(=O)/N=C1/CC=C(CC#N)S1 | 3.32